Computed reactions and barriers (gas phase, no zero-point energy; products apart; closed-shell steps only)

reactant: C1=NN[N:1]2C(=C[S:2]2)C1
product: C1=NN[N:1]=C(C=[S:2])C1
bonds: broken N1–S2
barrier: 14 ± 2 kJ/mol
reaction energy: -160 ± 3 kJ/mol

reactant: C[C:1](CCCl)([CH2:2][Cl:3])[O:4]N
product: C[C:1](CCCl)([CH2:2][O:4]N)[Cl:3]
bonds: broken C1–O4, C2–Cl3; formed C1–Cl3, C2–O4
barrier: 238 ± 3 kJ/mol
reaction energy: 9 ± 3 kJ/mol

reactant: NO[C:2](CCCl)([CH3:1])[CH2:3][Cl:4]
product: NO[C:2](CCCl)([CH2:3][CH3:1])[Cl:4]
bonds: broken C1–C2, C3–Cl4; formed C1–C3, C2–Cl4
barrier: 247 ± 3 kJ/mol
reaction energy: -15 ± 3 kJ/mol

reactant: C[C:1](ON)([CH2:2][Cl:3])[CH2:4]CCl
product: C[C:1](ON)([CH2:2][CH2:4]CCl)[Cl:3]
bonds: broken C1–C4, C2–Cl3; formed C1–Cl3, C2–C4
barrier: 255 ± 3 kJ/mol
reaction energy: -16 ± 3 kJ/mol

reactant: CC(CCl)(ON)[CH2:1][CH2:2][Cl:3]
product: CC(CCl)(ON)[CH:1]=[CH2:2].[ClH:3]
bonds: broken C1–H4, C2–Cl3; formed Cl3–H4
barrier: 260 ± 3 kJ/mol
reaction energy: 82 ± 3 kJ/mol

reactant: N[O:3][C:2](CCl)(CCCl)[CH3:1]
product: ClCC[C:2](CCl)=[CH2:1].N[OH:3]
bonds: broken C1–H4, C2–O3; formed O3–H4
barrier: 272 ± 3 kJ/mol
reaction energy: 79 ± 3 kJ/mol

reactant: C[C:1](CCl)([CH2:2]CCl)[O:3]N
product: C/[C:1](CCl)=[CH:2]/CCl.N[OH:3]
bonds: broken C1–O3, C2–H4; formed O3–H4
barrier: 278 ± 3 kJ/mol
reaction energy: 79 ± 3 kJ/mol

reactant: O=C=C=[C:1](N=[O:2])[C:3]1(F)[CH2:4][O:5]1
product: O=C=C=[C:1]=N[O:2][CH2:4][C:3](F)=[O:5]
bonds: broken C1–C3, C4–O5; formed O2–C4
barrier: 152 ± 9 kJ/mol
reaction energy: -164 ± 9 kJ/mol

reactant: O=N[C:2](=C=[C:1]=O)[C:3]1(F)[CH2:4][O:5]1
product: O=N[C:2]#C[C:1](=O)[CH2:4][C:3](F)=[O:5]
bonds: broken C2–C3, C4–O5; formed C1–C4
barrier: 177 ± 9 kJ/mol
reaction energy: -120 ± 9 kJ/mol

reactant: O=NC(=[C:2]=[C:1]=O)[C:3]1(F)C[O:4]1
product: O=NC1=[C:2]2[C:1](=O)[O:4]C[C:3]12F
bonds: broken C3–O4; formed C1–O4, C2–C3
barrier: 183 ± 9 kJ/mol
reaction energy: 0 ± 9 kJ/mol